Calculated start, saddle point and product (gas phase, no zero-point energy; from a machine-learned potential, ±0.8 kcal/mol)

CCC(N)(C(C)=N)C1(Cl)C=C1 → C=C1N[C@H]2C[C@@]2(Cl)[C@@]1(N)CC

Reactant (Å):
C -1.6 1.9 0.2
C -0.9 0.8 1.0
C -0.5 -0.4 0.0
N -1.6 -1.0 -0.6
C 0.6 0.1 -1.0
C 1.7 1.1 -0.5
N 0.5 -0.3 -2.2
C 0.2 -1.5 0.8
Cl -0.8 -2.1 2.2
C 1.1 -2.5 0.2
C 1.7 -1.7 1.0
H -1.0 2.3 -0.6
H -1.8 2.7 0.9
H -2.6 1.6 -0.1
H -0.0 1.1 1.5
H -1.5 0.3 1.7
H -2.1 -0.2 -1.1
H -1.3 -1.6 -1.3
H 2.4 1.1 -1.3
H 2.1 0.7 0.4
H 1.3 2.0 -0.4
H 1.2 0.1 -2.8
H 1.1 -3.4 -0.5
H 2.6 -1.4 1.5

Transition state (Å), 38.6 kcal/mol above it:
C -1.6 2.1 0.3
C -0.9 0.9 0.9
C -0.6 -0.2 -0.0
N -1.8 -0.8 -0.6
C 0.5 0.1 -1.1
C 1.6 0.9 -0.7
N 0.7 -1.0 -1.8
C 0.2 -1.4 0.7
Cl -0.7 -2.2 2.0
C 1.1 -2.1 -0.2
C 1.7 -1.3 0.8
H -1.0 2.5 -0.5
H -1.8 2.9 1.0
H -2.6 1.8 -0.2
H -0.0 1.2 1.5
H -1.6 0.5 1.7
H -2.3 -0.1 -1.0
H -1.5 -1.5 -1.3
H 2.4 1.0 -1.3
H 1.9 0.0 0.2
H 1.4 1.9 -0.1
H 1.6 -0.9 -2.3
H 1.2 -3.1 -0.6
H 2.4 -1.5 1.5

Product (Å), at -29.9 kcal/mol:
C -1.5 2.1 0.6
C -0.6 0.9 1.0
C -0.4 -0.2 0.0
N -1.7 -0.5 -0.6
C 0.6 0.1 -1.1
C 1.0 1.3 -1.6
N 1.2 -1.1 -1.5
C 0.2 -1.4 0.6
Cl -0.9 -2.4 1.6
C 1.1 -2.0 -0.3
C 1.6 -1.4 1.0
H -1.2 2.6 -0.3
H -1.6 2.8 1.4
H -2.6 1.7 0.5
H 0.4 1.3 1.3
H -1.0 0.5 1.9
H -2.0 0.2 -1.2
H -1.6 -1.3 -1.2
H 1.8 1.4 -2.3
H 2.2 -0.5 0.9
H 0.5 2.2 -1.2
H 2.0 -1.1 -2.0
H 1.2 -3.1 -0.5
H 1.9 -2.1 1.7

Changing bonds at start, saddle and product (Å; atoms numbered as listed): C6–H20 1.09, 1.30, 3.30; N7–C10 3.32, 1.96, 1.44; C11–H20 2.53, 1.50, 1.08